[R][SiH2]Cl with ethanol: calculated barriers for 16 substituents R (gas phase, electronic energies; relative to separate molecules; lowest routes found; machine-learned potential)

R = propynyl: CC#C[SiH2]Cl.CCO → CC#C[SiH](Cl)OCC.[H][H]

barrier, kcal/mol
CCO.FC(F)(F)O[SiH2]Cl → CCO[SiH](Cl)OC(F)(F)F.[H][H]: 24.8 ± 0.7
CCO.FC[SiH2]Cl → CCO[SiH](Cl)CF.[H][H]: 25.4 ± 0.5
CCO.S[SiH2]Cl → CCO[SiH](S)Cl.[H][H]: 25.6 ± 0.5
CCO.N[SiH2]Cl → CCO[SiH](N)Cl.[H][H]: 27.3 ± 0.4
CCO.F[SiH2]Cl → CCO[SiH](F)Cl.[H][H]: 28.0 ± 0.4
CCO.ClC[SiH2]Cl → CCO[SiH](Cl)CCl.[H][H]: 28.1 ± 0.5
CCO.Cl[SiH2]Cl → CCO[SiH](Cl)Cl.[H][H]: 28.7 ± 0.4
CCO.NC[SiH2]Cl → CCO[SiH](Cl)CN.[H][H]: 29.0 ± 0.5
CCO.Cl[SiH2]c1ccc(Cl)cc1 → CCO[SiH](Cl)c1ccc(Cl)cc1.[H][H]: 29.3 ± 0.8
CCO.Cl[SiH2]c1ccncc1 → CCO[SiH](Cl)c1ccncc1.[H][H]: 29.5 ± 0.8
CC(C)(C)[SiH2]Cl.CCO → CCO[SiH](Cl)C(C)(C)C.[H][H]: 29.8 ± 0.6
CCO.Cl[SiH2]C1CO1 → CCO[Si@@H](Cl)[C@@H]1CO1.[H][H]: 31.6 ± 0.6
CCO.[SiH3][SiH2]Cl → CCO[SiH]([SiH3])Cl.[H][H]: 31.9 ± 0.4
CC#C[SiH2]Cl.CCO → CC#C[SiH](Cl)OCC.[H][H]: 32.7 ± 0.6
CCO.[SiH3]Cl → CCO[SiH2]Cl.[H][H]: 32.7 ± 0.3
C=CC[SiH2]Cl.CCO → C=CC[SiH](Cl)OCC.[H][H]: 33.9 ± 0.6